Lowest calculated barriers found (gas phase, no zero-point energy; reactants and products apart; closed-shell steps only)

**B[C@H](C)[C@@H](F)OCC**
  BF.C/C=C\OCC   energy change -55 ± 2 kJ/mol, activation energy 27 ± 2 kJ/mol
  [BH3-]C(C)/C(F)=[O+]/CC   energy change 90 ± 2 kJ/mol, activation energy 98 ± 2 kJ/mol
  CBCC(F)OCC   energy change -55 ± 2 kJ/mol, activation energy 215 ± 2 kJ/mol
  B/C(C)=C/F.CCO   energy change 73 ± 2 kJ/mol, activation energy 231 ± 2 kJ/mol
  B[C@H](C)[C@H](O)F.C=C   energy change 81 ± 2 kJ/mol, activation energy 306 ± 2 kJ/mol

* * *

**CC1NC(=O)/C1=C\O**
  CC1NC(O)=C1C=O   energy change 56 ± 2 kJ/mol, activation energy 69 ± 2 kJ/mol
  CC1N=C(O)/C1=C\O   energy change 71 ± 2 kJ/mol, activation energy 273 ± 2 kJ/mol
  CC(N)C(=C=O)C=O   energy change 11 ± 2 kJ/mol, activation energy 305 ± 2 kJ/mol
  CC=N.O=C=C=CO   energy change 173 ± 2 kJ/mol, activation energy 313 ± 2 kJ/mol

* * *

**C/C=C\C(F)CC(=S)NC**
  C/C=C\C(F)C/C(S)=N\C   energy change 66 ± 3 kJ/mol, activation energy 182 ± 3 kJ/mol
  C/C=C\C(F)/C=C(\S)NC   energy change 91 ± 3 kJ/mol, activation energy 256 ± 3 kJ/mol
  C/C=C\C=C\C(=S)NC.F   energy change 32 ± 3 kJ/mol, activation energy 264 ± 3 kJ/mol
  C/N=C1\C[C@H](F)C[C@H](C)S1   energy change -18 ± 3 kJ/mol, activation energy 287 ± 3 kJ/mol
  CC=C=CCC(=S)NC.F   energy change 102 ± 3 kJ/mol, activation energy 316 ± 3 kJ/mol
  CNC1=C[C@H](F)C[C@H](C)S1   energy change -15 ± 3 kJ/mol, activation energy 326 ± 3 kJ/mol

* * *

**C#CC(SC(C)Br)=C(C)C**
  C#CC(=S)C(C)C.C=CBr   energy change 121 ± 3 kJ/mol, activation energy 227 ± 3 kJ/mol
  C=C1CC(Br)SC1=C(C)C   energy change -128 ± 3 kJ/mol, activation energy 279 ± 9 kJ/mol
  C#CC(=S)C(=C)C.CCBr   energy change 90 ± 3 kJ/mol, activation energy 289 ± 9 kJ/mol

* * *

**C/C=C/C1(C)C=CCC1**
  CC[C@H]1[C@H]2C=CC[C@@]12C   energy change 21 ± 2 kJ/mol, activation energy 193 ± 2 kJ/mol
  C#CC.CC1=CCCC1   energy change 142 ± 2 kJ/mol, activation energy 302 ± 2 kJ/mol
  C=C[C@H]1[C@@H]2CCC[C@]12C   energy change 23 ± 2 kJ/mol, activation energy 322 ± 2 kJ/mol

* * *

**C=NC(O)C(=O)ONCBr**
  Br.C=NOC(=O)C(O)N=C   energy change 53 ± 3 kJ/mol, activation energy 148 ± 3 kJ/mol
  C=NC(O)C(=O)O.N=CBr   energy change -107 ± 3 kJ/mol, activation energy 181 ± 3 kJ/mol
  C=N[C@H]1O[C@]1(O)ONCBr   energy change 123 ± 3 kJ/mol, activation energy 227 ± 3 kJ/mol

* * *

**C/C=C(/O)CF**
  CCC(=O)CF   energy change -48 ± 2 kJ/mol, activation energy 252 ± 2 kJ/mol
  C=CC(=C)O.F   energy change 32 ± 2 kJ/mol, activation energy 276 ± 2 kJ/mol
  C=C(O)C(C)F   energy change -19 ± 2 kJ/mol, activation energy 283 ± 2 kJ/mol
  C=C/C(O)=C/F.[H][H]   energy change 138 ± 2 kJ/mol, activation energy 289 ± 2 kJ/mol
  C[C@H]1[C@H](O)[C@H]1F   energy change 55 ± 2 kJ/mol, activation energy 350 ± 2 kJ/mol
  CC=C=CF.O   energy change 126 ± 2 kJ/mol, activation energy 364 ± 2 kJ/mol

* * *

**N=C1OC[C@H]2[C@H](O)[C@H]2C1=S**
  N=C1OCC(C=O)C=C1S   energy change -83 ± 3 kJ/mol, activation energy 164 ± 3 kJ/mol
  N=C1OCC(C=O)CC1=S   energy change -55 ± 3 kJ/mol, activation energy 191 ± 9 kJ/mol
  N=C1OCC(/C=C\O)C1=S   energy change -47 ± 3 kJ/mol, activation energy 251 ± 9 kJ/mol
  N#CC(=S)[C@@H]1[C@@H](O)[C@@H]1CO   energy change 23 ± 3 kJ/mol, activation energy 263 ± 3 kJ/mol
  N=C=C(S)[C@@H]1[C@@H](O)[C@@H]1C=O   energy change 75 ± 3 kJ/mol, activation energy 281 ± 3 kJ/mol
  N=C1OCCC(C=O)C1=S   energy change -62 ± 3 kJ/mol, activation energy 326 ± 3 kJ/mol

* * *

**CC#C/C(CO)=C(/C)O**
  C=O.CC=C=C=C(C)O   energy change 144 ± 2 kJ/mol, activation energy 239 ± 2 kJ/mol
  C=C(O)C(=C=CC)CO   energy change 27 ± 2 kJ/mol, activation energy 330 ± 2 kJ/mol
  C=O.CC#C/C=C(/C)O   energy change 77 ± 2 kJ/mol, activation energy 331 ± 2 kJ/mol
  C/C=C1/OC/C1=C(\C)O   energy change 9 ± 2 kJ/mol, activation energy 357 ± 2 kJ/mol

* * *

**CPC1=NC(=O)OOS1**
  CP/C(=N/C(=O)[O-])[S+]=O   energy change -4 ± 9 kJ/mol, activation energy 30 ± 9 kJ/mol
  C/P=C1/NC(=O)OOS1   energy change -27 ± 3 kJ/mol, activation energy 200 ± 3 kJ/mol
  C/P=C1\NC(=O)OOS1   energy change -29 ± 3 kJ/mol, activation energy 204 ± 3 kJ/mol

* * *

**C/C(Cl)=N\N.O=C1NN=C1Cl**
  C/C(Cl)=N\NC1(O)NN=C1Cl   energy change -49 ± 3 kJ/mol, activation energy 144 ± 3 kJ/mol

* * *

**CC#CCNC(N)OC**
  CC#CCNC=N.CO   energy change 35 ± 3 kJ/mol, activation energy 181 ± 3 kJ/mol
  CC#CC/N=C/N.CO   energy change 39 ± 3 kJ/mol, activation energy 203 ± 3 kJ/mol
  CC#CC/N=C/OC.N   energy change 29 ± 3 kJ/mol, activation energy 237 ± 3 kJ/mol
  COC1NCC=C(C)N1   energy change -132 ± 3 kJ/mol, activation energy 352 ± 3 kJ/mol
  C/C=C1/CNC(OC)N1   energy change -118 ± 3 kJ/mol, activation energy 353 ± 9 kJ/mol